Calculated relative energies of isomers, kcal/mol (electronic energies, gas phase; best shapes found; machine-learned potential)

CNC1N=C(Br)CCN1  0
CN/C=N/C(Br)=C\CN  7 ± 1
C/N=C/N=C(/Br)CCN  13 ± 1

---

CCP(C)NC(C)=O  0
CP1CCC(C)(O)N1  7 ± 1
CCP(C)OC(C)=N  9 ± 1
CCP(C)/N=C(\C)O  11 ± 1
C=C(O)NP(C)CC  24 ± 1

---

C/N=c1/c[o+]c([S-])c(Br)o1  0
C/N=C1\O[C@]2(Br)[C]O[C@H]1S2  6 ± 2
C/N=C1\OC(Br)=C2OC1S2  25 ± 2

---

COC(=O)C(O)C(=O)O  0
COC(C(=O)O)C(=O)O  5 ± 1
COC(C(=O)O)=C(O)O  12 ± 1
COC1C(=O)OC1(O)O  24 ± 1

---

N#CCN=C=C=C=O  0
C=NC#CC(=O)C#N  21 ± 1
N#CC(O)=C=C1C=N1  48 ± 1
N#CC1=C=C=NCO1  56 ± 1

---

C=C(C(C)=O)C(=O)N=O  0
C/C(O)=C\C(=C=O)N=O  2 ± 2
CC1(O)C=C1C(=O)N=O  42 ± 2